Easiest reactions found, calculated (electronic energies, gas phase; products apart; closed-shell steps only; machine-learned potential)

[NH2+]=CC(F)=C=C[O-]

| product | barrier (kJ/mol) | reaction energy (kJ/mol) | kind |
|---|---|---|---|
| N/C=C(\F)C=C=O | 37 ± 2 | -169 ± 2 | [1,2] hydrogen shift |

* * *

C#CC(C)(CC)NC

| product | barrier (kJ/mol) | reaction energy (kJ/mol) | kind |
|---|---|---|---|
| C=C.C=C=C(C)NC | 259 ± 2 | 94 ± 2 | loss of ethylene |
| C#CC(=C)CC.CN | 299 ± 2 | 74 ± 2 | loss of methylamine |
| C#C/C(C)=N/C.CC | 443 ± 2 | 72 ± 2 | loss of ethane |

* * *

C=C1C[SiH2]CSC1(C)CC

| product | barrier (kJ/mol) | reaction energy (kJ/mol) | kind |
|---|---|---|---|
| CC/C(C)=C(\C)C[SiH2]C=S | 195 ± 3 | 90 ± 3 |  |
| C=C1C[SiH2][CH-][SH+]C1(C)CC | 328 ± 3 | 195 ± 3 | [1,2] hydrogen shift |
| CC[C@]12C[C@@]1(C)C[SiH2]CS2 | 356 ± 9 | 40 ± 3 |  |
| C=CC[SiH2]CS/C(C)=C/C | 396 ± 9 | 82 ± 3 |  |